Computed reactions, easiest found (electronic energies, gas phase; products apart; closed-shell steps only; from a machine-learned potential, ±0.7 kcal/mol)

CCCCCCB(C)O

| product | reaction energy (kcal/mol) | barrier (kcal/mol) | kind |
|---|---|---|---|
| C=CCCCC.CBO | +31.5 | 50.2 |  |
| C.CCCCCCB=O | +7.6 | 62.2 | loss of methane |


C/C=C1/[C@H](C)[C@@H]1CN=N

| product | reaction energy (kcal/mol) | barrier (kcal/mol) | kind |
|---|---|---|---|
| C/C=C\C(C)/C=C/N=N | -18.0 | 68.9 |  |
| C=C/C(=C/CN=N)CC | -15.5 | 76.7 |  |


C[C@H]1CC(=O)C(=O)C(=O)[C@H]1F

| product | reaction energy (kcal/mol) | barrier (kcal/mol) | kind |
|---|---|---|---|
| C=CC(F)C(=O)C(=O)C(=C)O | +19.9 | 63.3 |  |
| C[C@H]1C=C(O)C(=O)C(=O)[C@H]1F | -4.8 | 68.1 | [1,3] hydrogen shift |
| C=C(C)C(F)C(=O)C(O)=C=O | +19.0 | 75.0 |  |
| CC(CC(O)=C=O)C(F)=C=O | +46.4 | 75.1 |  |